Calculated reactions, lowest barriers found (gas phase, no zero-point energy; products apart; closed-shell steps only; machine-learned potential)

# CC(=O)CC(N)CS
1. C[C@@]1(O)C[C@@H](N)CS1; energy change -4.4 ± 0.6 kcal/mol   barrier 39.4 ± 0.6 kcal/mol
2. C=C(C)O.N=CCS; energy change 31.2 ± 0.6 kcal/mol   barrier 46.6 ± 0.6 kcal/mol
3. C/C(O)=C\C(N)CS; energy change 12.7 ± 0.6 kcal/mol   barrier 69.3 ± 0.6 kcal/mol  ([1,3] hydrogen shift)
4. CC(=O)SCC(C)N; energy change -6.8 ± 0.6 kcal/mol   barrier 76.1 ± 0.6 kcal/mol
5. C=C(N)CC(C)=O.S; energy change 15.4 ± 0.6 kcal/mol   barrier 77.4 ± 0.6 kcal/mol  (loss of hydrogen sulfide)
6. C=S.CC(=O)CCN; energy change 29.4 ± 0.6 kcal/mol   barrier 79.0 ± 0.6 kcal/mol
7. CC(=O)CC=N.[CH2-][SH2+]; energy change 86.6 ± 0.6 kcal/mol   barrier 83.7 ± 0.6 kcal/mol
8. C.O=C1CC(CS)N1; energy change 11.3 ± 0.6 kcal/mol   barrier 92.5 ± 0.6 kcal/mol  (loss of methane)

---

# C#CCCC(N)[SiH3]
1. [CH-]=C1CCC([SiH3])[NH2+]1; energy change 39.2 ± 0.5 kcal/mol   barrier 41.0 ± 0.5 kcal/mol  (ring closure (ring of 5))
2. NC1CCC=C[SiH2]1; energy change -39.9 ± 0.5 kcal/mol   barrier 56.3 ± 0.5 kcal/mol
3. C#CCCC([NH3+])[SiH2-]; energy change 41.8 ± 0.5 kcal/mol   barrier 56.5 ± 0.5 kcal/mol  ([1,3] hydrogen shift)
4. C#CC/C=C/[SiH3].N; energy change 10.6 ± 0.5 kcal/mol   barrier 70.1 ± 0.5 kcal/mol  (loss of ammonia)
5. C=C1CCC([SiH3])N1; energy change -30.5 ± 0.5 kcal/mol   barrier 81.1 ± 0.5 kcal/mol

---

# CC#CC(N)CC(F)(F)F
1. CC#C/C=C/C(F)(F)F.N; energy change 14.2 ± 0.7 kcal/mol   barrier 62.3 ± 0.7 kcal/mol  (loss of ammonia)
2. CC#CC(N)C=C(F)F.F; energy change 32.6 ± 0.7 kcal/mol   barrier 74.9 ± 0.7 kcal/mol  (loss of hydrogen fluoride)
3. C#CC.N=CCC(F)(F)F; energy change 20.9 ± 0.7 kcal/mol   barrier 83.6 ± 0.7 kcal/mol
4. C/C=C1/NC1CC(F)(F)F; energy change 6.8 ± 0.7 kcal/mol   barrier 90.5 ± 0.7 kcal/mol
5. C/C=C1\[C@@H](N)[C@@H]1C(F)(F)F; energy change 6.2 ± 0.7 kcal/mol   barrier 102.3 ± 0.7 kcal/mol
6. CC#CC=N.CC(F)(F)F; energy change 15.1 ± 0.7 kcal/mol   barrier 107.9 ± 0.7 kcal/mol

---

# CC(N)C(=O)O
1. CC1OC1=O.N; energy change 42.4 ± 0.4 kcal/mol   barrier 47.2 ± 0.4 kcal/mol  (loss of ammonia)
2. CC(=[NH2+])C(=O)[O-].[H][H]; energy change 44.1 ± 0.4 kcal/mol   barrier 67.9 ± 0.4 kcal/mol  (loss of hydrogen)
3. CC1NC1(O)O; energy change 35.1 ± 0.4 kcal/mol   barrier 69.0 ± 0.4 kcal/mol
4. C=CC(=O)O.N; energy change 16.6 ± 0.4 kcal/mol   barrier 70.4 ± 0.4 kcal/mol  (loss of ammonia)
5. CC=N.O.[C-]#[O+]; energy change 33.0 ± 0.4 kcal/mol   barrier 71.5 ± 0.4 kcal/mol
6. C.[NH2+]=CC(=O)[O-]; energy change 39.1 ± 0.4 kcal/mol   barrier 71.8 ± 0.4 kcal/mol  (loss of methane)
7. CCN.O=C=O; energy change -2.7 ± 0.4 kcal/mol   barrier 77.0 ± 0.4 kcal/mol  (loss of carbon dioxide)
8. CC(N)=C(O)O; energy change 21.3 ± 0.4 kcal/mol   barrier 78.7 ± 0.4 kcal/mol  ([1,3] hydrogen shift)
9. C[C@@H]1O[C@]1(N)O; energy change 32.1 ± 0.4 kcal/mol   barrier 81.0 ± 0.5 kcal/mol
10. CC(N)=C=O.O; energy change 42.5 ± 0.4 kcal/mol   barrier 81.7 ± 0.4 kcal/mol  (loss of water)

---

# CC(N)C[Si](C)(C)C
1. C/C=C\[Si](C)(C)C.N; energy change 16.2 ± 0.6 kcal/mol   barrier 66.0 ± 0.6 kcal/mol  (loss of ammonia)
2. C/C=C/[Si](C)(C)C.N; energy change 14.3 ± 0.6 kcal/mol   barrier 66.0 ± 0.6 kcal/mol  (loss of ammonia)
3. C.CC1C[Si](C)(C)N1; energy change 7.3 ± 0.6 kcal/mol   barrier 71.6 ± 0.6 kcal/mol  (loss of methane)
4. C=C(C)N.C[SiH](C)C; energy change 25.4 ± 0.6 kcal/mol   barrier 74.1 ± 0.6 kcal/mol
5. C.C[Si](C)(C)CC=N; energy change 13.8 ± 0.6 kcal/mol   barrier 84.6 ± 2.1 kcal/mol  (loss of methane)
6. C=[Si](C)C.CC(C)N; energy change 51.6 ± 0.6 kcal/mol   barrier 93.4 ± 0.6 kcal/mol
7. C.CC(N)C=[Si](C)C; energy change 50.1 ± 0.6 kcal/mol   barrier 94.3 ± 0.6 kcal/mol  (loss of methane)
8. C.C=[Si](C)CC(C)N; energy change 50.5 ± 0.6 kcal/mol   barrier 94.7 ± 0.6 kcal/mol  (loss of methane)

---

# COCC(N)CC(=O)O
1. COCC(N)C=C(O)O; energy change 20.7 ± 0.6 kcal/mol   barrier 50.5 ± 0.6 kcal/mol
2. C=C(O)O.COCC=N; energy change 48.0 ± 0.6 kcal/mol   barrier 55.5 ± 0.6 kcal/mol
3. COCC1CC(O)(O)N1; energy change 26.4 ± 0.6 kcal/mol   barrier 60.1 ± 0.6 kcal/mol
4. COCC1CC(=O)N1.O; energy change 22.1 ± 0.6 kcal/mol   barrier 63.5 ± 0.6 kcal/mol  (loss of water)
5. CO[CH-]C([NH3+])CC(=O)O; energy change 66.2 ± 0.6 kcal/mol   barrier 70.7 ± 0.6 kcal/mol  ([1,3] hydrogen shift)
6. COCC(C)N.O=C=O; energy change -4.6 ± 0.6 kcal/mol   barrier 78.3 ± 0.6 kcal/mol  (loss of carbon dioxide)
7. COCC(N)C=C=O.O; energy change 38.5 ± 0.6 kcal/mol   barrier 83.7 ± 0.6 kcal/mol  (loss of water)

---

# CC(C)N
1. C=CC.N; energy change 17.0 ± 0.3 kcal/mol   barrier 73.2 ± 0.3 kcal/mol  (loss of ammonia)
2. C.CC=N; energy change 15.8 ± 0.3 kcal/mol   barrier 86.8 ± 2.0 kcal/mol  (loss of methane)
3. C=C(C)N.[H][H]; energy change 30.8 ± 0.3 kcal/mol   barrier 98.6 ± 2.1 kcal/mol  (loss of hydrogen)
4. CC(C)=N.[H][H]; energy change 26.9 ± 0.3 kcal/mol   barrier 101.3 ± 0.3 kcal/mol  (loss of hydrogen)
5. C.C=CN; energy change 18.8 ± 0.3 kcal/mol   barrier 109.6 ± 0.3 kcal/mol  (loss of methane)
6. CCCN; energy change 3.1 ± 0.3 kcal/mol   barrier 117.4 ± 0.3 kcal/mol

---

# CCCCN
1. C=CCC.N; energy change 14.1 ± 0.3 kcal/mol   barrier 73.7 ± 0.4 kcal/mol  (loss of ammonia)
2. C=CC.CN; energy change 24.4 ± 0.3 kcal/mol   barrier 84.5 ± 2.0 kcal/mol  (loss of methylamine)
3. C=N.CCC; energy change 20.9 ± 0.4 kcal/mol   barrier 85.7 ± 2.0 kcal/mol
4. C=CC.[CH2-][NH3+]; energy change 89.0 ± 0.3 kcal/mol   barrier 89.3 ± 0.3 kcal/mol  (loss of propene)
5. CCCC=N.[H][H]; energy change 29.1 ± 0.3 kcal/mol   barrier 104.8 ± 0.4 kcal/mol  (loss of hydrogen)
6. C1CCNC1.[H][H]; energy change 26.5 ± 0.4 kcal/mol   barrier 115.3 ± 0.3 kcal/mol  (loss of hydrogen)
7. C/C=C\CN.[H][H]; energy change 36.1 ± 0.3 kcal/mol   barrier 123.3 ± 0.4 kcal/mol  (loss of hydrogen)
8. CCC(C)N; energy change -2.7 ± 0.3 kcal/mol   barrier 127.0 ± 0.4 kcal/mol